Calculated reactions (gas phase, no zero-point energy; ±0.8 kcal/mol)

reaction, barrier (kcal/mol)
C=C([C@@H](F)Br)[C@@H](O)OCCCl >> C/C(=C\O)C(F)Br.O=CCCl  48.4
C=C([C@@H](F)Br)[C@@H](O)OCCCl >> C/C(=C/O)C(F)Br.O=CCCl  49.0
C=C([C@@H](F)Br)[C@@H](O)OCCCl >> C=C(C=O)C(F)Br.OCCCl  50.8
C=C([C@@H](F)Br)[C@@H](O)OCCCl >> C=C(C(O)O)C(F)Br.C=CCl  73.6
C=C([C@@H](F)Br)[C@@H](O)OCCCl >> C=CC(F)Br.O=COCCCl  76.8
C=C([C@@H](F)Br)[C@@H](O)OCCCl >> C=C([C@@H](F)Br)[C@@H](O)O[C@@H](C)Cl  100.9